Lowest calculated barriers found (electronic energies, gas phase; products apart; closed-shell steps only)

# C[Si](C)(C)O/C=C/Cc1ccccc1
- C[Si](C)(C)OC1=CCC2=CCC=CC21: activation energy 360 ± 4 kJ/mol; reaction energy 68 ± 4 kJ/mol
# C[Si](C)(C)O/C=C/C(N)=O
- C[Si](C)(C)OC(N)C=C=O: activation energy 228 ± 3 kJ/mol; reaction energy 91 ± 3 kJ/mol  ([1,3] shift of a group)
- C[SiH](C)C.NC(=O)C=C=O: activation energy 278 ± 3 kJ/mol; reaction energy 200 ± 3 kJ/mol
- C[Si](C)(C)OC=C=C(N)O: activation energy 289 ± 3 kJ/mol; reaction energy 180 ± 3 kJ/mol  ([1,3] hydrogen shift)
- C=CO[Si](C)(C)C.N=C=O: activation energy 301 ± 3 kJ/mol; reaction energy 84 ± 3 kJ/mol  (loss of isocyanic acid)
- C[Si]1(C)CC(C(N)=O)CO1: activation energy 478 ± 3 kJ/mol; reaction energy -28 ± 3 kJ/mol
# C[Si](C)(C)O/C=C/[N+](=O)[O-]
- C[Si](C)(C)OC1C=[N+]([O-])O1: activation energy 154 ± 3 kJ/mol; reaction energy 76 ± 3 kJ/mol  (ring closure (ring of 4))
- C[Si](C)(C)OC=C=[N+]([O-])O: activation energy 261 ± 3 kJ/mol; reaction energy 175 ± 3 kJ/mol  ([1,3] hydrogen shift)
- C[Si](C)(C)O/C=C/ON=O: activation energy 299 ± 9 kJ/mol; reaction energy 25 ± 3 kJ/mol  ([1,2] shift of a group)